Calculated reaction energies (electronic energies, gas phase; relative to separate molecules; products in contact; ±0.4 kcal/mol)

Reactant: CS(=O)CS.[SiH4]
Product: C[SH+]CS.[O-][SiH3]
Reaction energy: -6.6 kcal/mol